Computed reactions, easiest found (gas phase, no zero-point energy; products apart; closed-shell steps only; machine-learned potential)

reaction, reaction energy, barrier (kcal/mol)
CC1=CC(C)(C)COC1C >> CC(=O)/C(C)=C\C(C)(C)C  2.8 ± 0.4  95.4 ± 2.1
CC(=O)SC#COCN >> C=N.CC(=O)SC=C=O  -5.7 ± 0.7  13.7 ± 0.7
CC(=O)SC#COCN >> CC(=O)SC(=C=O)CN  -33.4 ± 0.6  26.6 ± 0.7
C[C@@]12CN[C@@H](C1)[C@H]2S >> CC1(C=S)CCNC1  -10.8 ± 0.6  62.0 ± 0.6
COC(=S)OCBr >> CSC(=O)OCBr  -18.9 ± 0.5  53.3 ± 0.5
COC(=S)OCBr >> COC(=O)SCBr  -17.2 ± 0.5  54.1 ± 0.5
COC(=S)OCBr >> COCBr.O=C=S  -12.0 ± 0.5  67.8 ± 0.5
COC(=S)OCBr >> CO[C]S.O=CBr  54.1 ± 0.5  79.1 ± 0.5
COC(=S)OCBr >> Br.S=C1OCCO1  1.4 ± 0.5  81.1 ± 0.5
COC(=S)OCBr >> C=O.S=COCBr  26.0 ± 0.5  87.4 ± 2.1